Calculated relative energies of isomers, eV (gas phase, electronic energies; best shapes found; ±0.03 eV)

C=C(F)CC(O)C(=C)[O-]  0.00
C=C(F)CC([O-])C(C)=O  0.24
C=C(F)C/C(O)=C(/C)[O-]  0.40
C=C(F)[CH-]C(O)C(C)=O  0.55
[CH-]=C(F)CC(O)C(C)=O  0.82
C=C(F)CO/C=C(\C)[O-]  1.14
CC(=O)C1C[C-](F)CO1  1.17